Isomers, calculated energies in kJ/mol (gas phase, no zero-point energy; best shapes found; ±2 kJ/mol)

C=C/N=C(\N)C(=C)C  0
C=C/N=C(/N)C(=C)C  7
C=C1C[C@H]2C[C@]1(N)N2  46
C=C(C)C1(N)CC=N1  65

N#CC(/N=C(\N)O)=C(/O)F  0
N#CC(/N=C(/N)O)=C(/O)F  6
N#CC1=N[C@H](O)N[C@]1(O)F  26
N#C/C(=N/C(N)O)C(=O)F  60

N#CC1(Cl)BN1C=N  0
N#CC(Cl)BC1N=N1  118
N=C=C(Cl)BC1N=N1  171
N#CC1(Cl)[BH-]2C=[NH+]N21  176
N#C[C@]1(Cl)B[C@@H]2NN21  218
ClC1=C=NBC2NN12  260

CC1(C)CCCNC1  0
CC1CC(C)(C)CN1  10
C=CCC(C)(C)CN  69
C=NCCCC(C)C  76
C=NCC(C)(C)CC  77
C=C(C)CNCCC  88

C[C@H]1CC[C@@H](C)C(=O)C1  0
CC1=C(O)CC(C)CC1  36
C[C@@H]1C=C(O)[C@H](C)CC1  42
C=C(C)CCC(C)C=O  105
C=C(O)C(C)C/C=C/C  131
C=CC(C)C/C(O)=C/C  133
C=CCCC(C)C(=C)O  137
C=CCCC(C)C[C]O  336

CO[C@H](F)[C@@H](Cl)/C=C/N  0
C=C([C@@H](F)OC)[C@H](N)Cl  1
CO/C(F)=C(/Cl)C(C)N  38
COC(F)/C(Cl)=C\CN  41
CO[C@H](F)[C@]1(Cl)C[C@@H]1N  50
CO[C@H](F)[C@]1(Cl)[CH-][C@@H]1[NH3+]  296